Lowest calculated barriers found (gas phase, no zero-point energy; closed-shell steps only; machine-learned potential, ±3 kJ/mol)

From C=CC1(C)CNC/C1=N\C

| product | barrier (kJ/mol) | reaction energy (kJ/mol) | kind |
|---|---|---|---|
| C=N[C@]12CNC[C@@]1(C)[C@@H]2C | 235 | 22 |  |
| C/N=C1\CN2C[C@]1(C)[C@H]2C | 379 | 51 |  |
| C=CC(C)/C(CN=C)=N/C | 430 | 68 |  |